Lowest calculated barriers found (electronic energies, gas phase; products in contact; ±0.2 kcal/mol)

**CO/C=[O+]/C**

| product | barrier (kcal/mol) | reaction energy (kcal/mol) |
|---|---|---|
| C[O+](C)C=O | 52.8 | +18.6 |
| C=[O+]COC | 72.4 | +25.8 |
| C.COC#[O+] | 74.8 | +23.6 |
| CO[C][OH+]C | 89.5 | +57.1 |